Calculated reactions (electronic energies, gas phase; products apart; closed-shell steps only; from a machine-learned potential, ±4 kJ/mol)

reactant: CC(=O)C/C=C/N(C)CNC([CH3:1])=[O:2]
product: CC(=O)C/C=C/N(C)CNC(=[CH2:1])[OH:2]
bonds: broken C1-H3; formed O2-H3
barrier: 281 kJ/mol
reaction energy: 106 kJ/mol

reactant: CC(=O)NCN(C)/[CH:1]=C/[CH2:2]C(C)=O
product: CC(=O)NCN(C)[CH2:1]/C=[CH:2]\C(C)=O
bonds: broken C2-H3; formed C1-H3
barrier: 299 kJ/mol
reaction energy: 7 kJ/mol

reactant: CC(=O)C/C=C/N(C)C[NH:1][C:2](=O)[CH3:3]
product: CC(=O)C/C=C/N(C)C[N:1]=[C:2]=O.[CH4:3]
bonds: broken N1-H4, C2-C3; formed C3-H4
barrier: 365 kJ/mol
reaction energy: 69 kJ/mol